Calculated relative energies of isomers, kJ/mol (gas phase, no zero-point energy; best shapes found; ±2 kJ/mol)

C[C@H]1OC=N[C@@H]1Cl < C=CC(Cl)NC=O < CC/C(Cl)=N\C=O < C[C@@H]1C=N[C@@H](Cl)O1 < CC(Cl)/C=N\C=O < C=CC(Cl)/N=C\O
0, 10, 16, 25, 34, 63